Isomers by computed energy, kcal/mol (gas phase, electronic energies; best shapes found; machine-learned potential, ±0.7 kcal/mol)

CC1NC(=S)C(N)(N)N1C < CC1N=C(S)C(N)(N)N1C < CC1=[N+](C)C(N)(N)C([S-])N1 < C=CNC(=S)C(N)(N)NC < C[N+]1=CNC(C)([S-])C1(N)N < CC1N=C([S-])C(N)(N)[NH+]1C < C[C@H]1N[C@]2(S)N[C@]2(N)N1C
0.0, 11.5, 14.0, 15.6, 20.8, 22.4, 42.6